Computed reactant, transition state and product (electronic energies, gas phase; from a machine-learned potential, ±1.1 kcal/mol)

COC1=COO1 → COC(=O)C=O (ring opening)

10
reactant, positions in Å
C 0.6 -0.5 -1.5
O -0.4 -0.9 -0.6
C -0.5 -0.0 0.4
C -0.3 0.1 1.7
O -0.9 1.4 1.7
O -1.1 1.3 0.3
H 1.6 -0.4 -1.0
H 0.6 -1.3 -2.2
H 0.3 0.4 -2.0
H 0.0 -0.4 2.6

10
transition state, 10.3 kcal/mol above the reactant
C 0.5 -0.5 -1.6
O -0.3 -0.9 -0.4
C -0.4 0.0 0.5
C -0.4 0.0 1.9
O -0.8 1.4 2.0
O -0.6 1.3 0.3
H 1.4 -0.1 -1.3
H 0.6 -1.3 -2.2
H -0.1 0.3 -2.1
H -0.0 -0.5 2.7

10
product, -102.9 kcal/mol relative to the reactant
C 0.5 -0.6 -1.6
O 0.1 -0.7 -0.2
C -0.2 0.5 0.4
C -0.6 0.3 1.9
O -1.0 1.2 2.6
O -0.1 1.6 -0.1
H 1.4 0.0 -1.6
H 0.7 -1.6 -1.9
H -0.3 -0.1 -2.1
H -0.5 -0.8 2.2

Bond lengths, start to saddle to product (Å; atoms in order): O5-O6 1.48, 1.73, 2.84